Computed reactant, transition state and product (gas phase, electronic energies; from a machine-learned potential, ±0.6 kcal/mol)

C=CCSC(O)(O)Br → Br.C=CCSC(=O)O (loss of hydrogen bromide)

Reactant (Å):
C 2.17 -0.50 -0.11
C 1.19 -1.04 -0.83
C -0.03 -0.34 -1.36
S -0.31 1.34 -0.75
C -1.35 0.92 0.66
O -2.57 0.47 0.25
O -0.83 0.00 1.52
Br -1.56 2.68 1.61
H 3.02 -1.09 0.20
H 2.16 0.55 0.17
H 1.26 -2.09 -1.10
H -0.93 -0.92 -1.15
H 0.04 -0.26 -2.44
H -3.00 0.08 1.02
H 0.07 0.26 1.75

Transition state (Å), 17.7 kcal/mol above it:
C 1.75 -1.08 -0.20
C 0.83 -1.22 -1.15
C -0.16 -0.19 -1.60
S -0.21 1.36 -0.64
C -0.93 0.72 0.81
O -1.92 -0.12 0.64
O -0.41 0.70 2.00
Br -1.29 3.34 1.45
H 2.42 -1.89 0.04
H 1.85 -0.16 0.36
H 0.77 -2.16 -1.69
H -1.16 -0.60 -1.66
H 0.09 0.16 -2.61
H -2.19 -0.45 1.52
H -0.13 1.64 2.17

Product (Å), at -13.8 kcal/mol:
C 1.79 -1.38 -0.36
C 0.86 -1.39 -1.32
C -0.16 -0.33 -1.58
S -0.15 1.10 -0.47
C -1.00 0.51 0.94
O -1.47 -0.74 0.83
O -1.15 1.19 1.93
Br -0.63 4.53 1.91
H 2.48 -2.20 -0.27
H 1.88 -0.56 0.33
H 0.80 -2.23 -2.00
H -1.17 -0.75 -1.58
H -0.00 0.11 -2.57
H -1.92 -0.92 1.67
H -0.83 3.12 1.99

Changing bonds at start, saddle and product (Å; atoms numbered as listed): C5–Br8 2.01, 2.73, 4.15; O7–H15 0.96, 1.00, 1.95; Br8–H15 2.92, 2.18, 1.43